Lowest calculated barriers found (gas phase, electronic energies; closed-shell steps only; ±0.4 kcal/mol)

{"reactant": "C#CO/C(=C(/C)O)C(C)C", "reactions_kcal_mol": [{"product": "C=C(O)C1(C(C)C)OC1=C", "barrier": 59.3, "reaction_energy": -14.8}, {"product": "C/C(O)=C1/O[C]CCC1C", "barrier": 65.2, "reaction_energy": 1.8}]}